Lowest calculated barriers found (electronic energies, gas phase; relative to separate molecules; products apart, ions in contact; closed-shell steps only)

Reactions of C=C1C(=N)C(Br)(Br)N1C

| product | barrier (kcal/mol) | reaction energy (kcal/mol) | kind |
|---|---|---|---|
| C=C(Br)C(=N)/C(Br)=N/C | 51.0 ± 0.6 | -8.9 ± 0.6 |  |
| C=C(C#N)N(C)C(Br)Br | 76.4 ± 0.7 | -14.9 ± 0.6 |  |
| C=CN(C)C(Br)(Br)C#N | 89.2 ± 0.7 | -5.3 ± 0.6 |  |

---

Reactions of C=C/C(=C\F)OCNC

| product | barrier (kcal/mol) | reaction energy (kcal/mol) | kind |
|---|---|---|---|
| C=CC(=O)CF.C=NC | 35.2 ± 0.6 | 3.7 ± 0.6 |  |
| CNCOC1=CCC1F | 49.3 ± 0.7 | 3.0 ± 0.6 | ring closure (ring of 4) |
| CC=C=CF.CNC=O | 59.9 ± 0.6 | 3.7 ± 0.6 |  |
| C=CC(=O)C(C)F.C=N | 86.6 ± 0.7 | -4.3 ± 0.6 |  |

---

Reactions of C/N=C(\F)N1NC1=O

| product | barrier (kcal/mol) | reaction energy (kcal/mol) | kind |
|---|---|---|---|
| CN/C(F)=N\N=C=O | 12.7 ± 0.6 | -32.2 ± 0.6 |  |
| Cn1[nH]c(=O)nc1F | 25.1 ± 2.1 | -46.1 ± 0.6 | [1,3] shift of a group |
| Cn1oc(=N)nc1F | 32.5 ± 2.1 | -16.2 ± 0.6 | [3,3] sigmatropic shift |
| C/N=C(\F)NN=C=O | 39.9 ± 0.6 | -27.4 ± 0.6 |  |

---

Reactions of C=CC(=C=CCC)N=N

| product | barrier (kcal/mol) | reaction energy (kcal/mol) | kind |
|---|---|---|---|
| C=CC#CCCC.N#N | 10.6 ± 0.6 | -54.9 ± 0.6 | loss of nitrogen |
| CC=C=C=CCC.N#N | 19.8 ± 0.6 | -46.6 ± 0.6 | loss of nitrogen |
| C=C/C(C#CCC)=N/N | 29.3 ± 0.6 | -14.3 ± 0.6 | [1,5] hydrogen shift |
| C=C/C(=N/N)C1=CC1C | 50.0 ± 0.7 | 7.5 ± 0.6 |  |
| C/C=C\C1=C(N=N)C1C | 54.8 ± 0.7 | 13.8 ± 0.6 |  |
| C#C/C(C=C)=N\NCC | 69.5 ± 0.7 | -5.9 ± 0.6 | [1,5] shift of a group |

---

Reactions of CS/C(=C\N)C(C)O

| product | barrier (kcal/mol) | reaction energy (kcal/mol) | kind |
|---|---|---|---|
| C.CC(O)C(=S)C=N | 64.6 ± 2.1 | 16.7 ± 0.6 | loss of methane |
| CC=O.CS/C=C\N | 70.4 ± 0.6 | 16.1 ± 0.6 | loss of acetaldehyde |
| CS[C@H](C=N)[C@@H](C)O | 76.4 ± 0.6 | 2.6 ± 0.6 |  |
| C.CS/C(C=O)=C\N | 84.0 ± 0.6 | 4.1 ± 0.6 | loss of methane |
| CC(O)=C=CN.CS | 90.2 ± 0.6 | 37.2 ± 0.6 | loss of methanethiol |

---

Reactions of COC(C)(Br)CCS

| product | barrier (kcal/mol) | reaction energy (kcal/mol) | kind |
|---|---|---|---|
| CBr.CC(=O)CCS | 65.1 ± 0.6 | 2.6 ± 0.6 | loss of bromomethane |
| C=CC(C)(Br)OC.S | 74.2 ± 0.6 | 22.8 ± 0.6 | loss of hydrogen sulfide |
| C=C(Br)CCS.CO | 75.0 ± 0.6 | 22.9 ± 0.6 | loss of methanol |
| C/C(Br)=C/CS.CO | 77.2 ± 0.6 | 20.9 ± 0.6 | loss of methanol |
| C=S.COC(C)(C)Br | 88.3 ± 0.6 | 26.4 ± 0.6 |  |

---

Reactions of C=C1C[C@H](C)[C@H](C)[C@@H]1C

| product | barrier (kcal/mol) | reaction energy (kcal/mol) | kind |
|---|---|---|---|
| C=CC(C)C/C(C)=C/C | 65.6 ± 0.4 | 18.2 ± 0.4 |  |
| C=C[C@H](C)[C@H](C)C(=C)C | 69.2 ± 0.4 | 17.0 ± 0.4 |  |
| C[C@H]1C[C@@]2(C)[C@@H](C)[C@@]12C | 86.2 ± 2.0 | 26.1 ± 0.4 |  |

---

Reactions of CP[C@]1(O)S[C@H]1C(C)C

| product | barrier (kcal/mol) | reaction energy (kcal/mol) | kind |
|---|---|---|---|
| CPC(=O)C(S)C(C)C | 26.1 ± 0.6 | -7.6 ± 0.6 |  |
| C/P=C(\O)C(S)C(C)C | 39.0 ± 0.6 | -0.7 ± 0.6 |  |
| CP/C(O)=C(\S)C(C)C | 44.4 ± 0.6 | 3.3 ± 0.6 |  |
| CPC(C(O)=S)C(C)C | 53.2 ± 2.1 | -13.0 ± 0.6 |  |
| CPC(=S)C(O)C(C)C | 63.8 ± 0.6 | -2.4 ± 0.6 |  |

---

Reactions of C=CCC(C)(CCl)ON

| product | barrier (kcal/mol) | reaction energy (kcal/mol) | kind |
|---|---|---|---|
| C[C@H]1C[C@@](C)(CCl)ON1 | 55.6 ± 0.6 | -17.8 ± 0.6 |  |
| C=C(CCl)ON.C=CC | 63.1 ± 0.7 | 24.9 ± 0.6 | loss of propene |
| C=C/C=C(\C)CCl.NO | 65.4 ± 0.6 | 14.8 ± 0.6 |  |
| C=CCC(=C)CCl.NO | 66.2 ± 0.6 | 20.0 ± 0.6 |  |

---

Reactions of C=CC1=C(C)N1.NSCSC=O

| product | barrier (kcal/mol) | reaction energy (kcal/mol) | kind |
|---|---|---|---|
| C=CC(=N)[C@]1(C)O[C@H]1SCSN | 24.6 ± 0.9 | -44.9 ± 0.8 |  |
| C=C[C@]1(C=O)N[C@@H]1C.NSC=S | 25.3 ± 2.2 | -38.1 ± 0.8 |  |
| C=CC(=N)[C@]1(C)O[C@@H]1SCSN | 26.1 ± 0.8 | -43.3 ± 0.8 |  |
| C/C=C1\NC1(C)C(=O)SCSN | 40.3 ± 0.9 | -54.0 ± 0.8 | addition |

---

Reactions of C=C(C)[C@](N)(N=S)[C@H](C)OCl

| product | barrier (kcal/mol) | reaction energy (kcal/mol) | kind |
|---|---|---|---|
| C=C(C)[C@]1(N)N=[S+]O[C@H]1C.[Cl-] | 20.1 ± 2.1 | 0.8 ± 2.2 | loss of chloride |

---

Reactions of C=C(OC)OCCOC

| product | barrier (kcal/mol) | reaction energy (kcal/mol) | kind |
|---|---|---|---|
| C=COC.COC(C)=O | 40.1 ± 0.4 | -18.8 ± 0.4 |  |
| COCCCC(=O)OC | 67.2 ± 2.0 | -38.2 ± 0.4 | [1,3] shift of a group |
| CCC(=O)OCCOC | 68.0 ± 2.0 | -39.0 ± 0.4 | [1,3] shift of a group |
| C=C(O)OC.C=COC | 69.5 ± 0.4 | 7.3 ± 0.4 |  |
| C=COC(=C)OC.CO | 75.0 ± 0.4 | 14.7 ± 0.4 | loss of methanol |
| CCC1(OC)OCCO1 | 84.4 ± 0.4 | -32.1 ± 0.4 |  |
| C#COCCOC.CO | 84.9 ± 0.4 | 45.5 ± 0.4 | loss of methanol |
| C#COC.COCCO | 84.9 ± 0.4 | 43.0 ± 0.4 |  |